Calculated barriers (gas phase, no zero-point energy; relative to separate molecules; closed-shell steps only; ±0.6 kcal/mol)

BCC(=C)N=C.CN(C)C(O)F

| product | barrier (kcal/mol) |
|---|---|
| BC/C(C)=N/CCN(C)C(O)F | 54.8 |

C=C(F)C(F)=C=CSC

| product | barrier (kcal/mol) |
|---|---|
| C=[S+][CH-]/C=C(/F)C(=C)F | 37.6 |
| CS/C=C1\CC(F)=C1F | 39.0 |
| CSC#C/C(F)=C(\C)F | 47.2 |
| C#CC(F)C(=C)F.C=S | 54.4 |
| C=C=C(F)/C(F)=C/SC | 78.5 |
| C#CC(F)=C=CSC.F | 83.1 |

CSC1(S)C=C1.O=NCCCO

| product | barrier (kcal/mol) |
|---|---|
| CS[C@@]1(S)C[C@H]1OCCCN=O | 40.0 |

CC/C(=N\C)NO

| product | barrier (kcal/mol) |
|---|---|
| CC/C(=N\O)NC | 41.7 |
| CC.CN=C=[NH+][O-] | 81.0 |
| CC.CN=C=NO | 94.8 |